[1,2] shift of a group: 6 computed examples (electronic energies, gas phase; closed-shell steps only)

barrier in kJ/mol
S=C=C1CCOC2BN12>>S=C=C1CCO[BH-]2C=[N+]21  109 ± 3
O=C1CN(O)PCS1>>O=C1CN=[PH](O)CS1  191 ± 9
CSC1=[N+](C)[CH-]OCS1>>CSC1(C)N=COCS1  219 ± 3
CC1=CBNC1C>>CC1(C)C=[BH-][NH+]=C1  232 ± 2
CC(C)C(C)N=S>>CC(C)/C=[N+](\C)[S-]  237 ± 9
C[BH2-][SH+]C[N+](=O)[O-]>>C[BH2-][SH+]CON=O  275 ± 2